Loss of acetylene, calculated (gas phase, no zero-point energy; products apart; closed-shell steps only; machine-learned potential, ±0.03 eV)

(reaction energy; eV)
C=CN/C(C)=N/C(C)N | C#C.CC(=N)NC(C)N | +1.50
C=C[C@@H](C(=N)F)[C@H](C)NC | C#C.CNC(C)/C=C(/N)F | +2.04
C=CN(O)/C=C/C | C#C.CC/C=N\O | +1.05
C=CN(CS)C(C)=O | C#C.C/C(O)=N\CS | +2.16